Lowest calculated barriers found (gas phase, no zero-point energy; reactants and products apart; from a machine-learned potential)

Reactant: C1=C2CP12.CCC(C)(N)S
Product: CC[C@@](C)(N)S[C@@H]1C=PC1
Reaction energy: -261 ± 3 kJ/mol
Barrier: 11 ± 3 kJ/mol

Reactant: C/N=C1\C2OCON12
Product: C=O.CN=C=NC=O
Reaction energy: -227 ± 2 kJ/mol
Barrier: 118 ± 2 kJ/mol

Reactant: C/N=C1\C2OCON12
Product: CNC1=NC1OC=O
Reaction energy: -269 ± 2 kJ/mol
Barrier: 151 ± 2 kJ/mol

Reactant: C/N=C1\C2OCON12
Product: C=NC1=NOCOC1
Reaction energy: -145 ± 2 kJ/mol
Barrier: 210 ± 2 kJ/mol

Reactant: CC1=C2CC12.ON1C=C2CC21
Product: CC1=CC[C@@]12[C@H]1N(O)[C@@H]3C[C@]312
Reaction energy: -343 ± 3 kJ/mol
Barrier: -9 ± 3 kJ/mol

Reactant: S=C1OC2CC=C12
Product: O=C1SC2CC=C12
Reaction energy: -136 ± 2 kJ/mol
Barrier: 79 ± 2 kJ/mol

Reactant: S=C1OC2CC=C12
Product: C=CC1=COC1=S
Reaction energy: -119 ± 2 kJ/mol
Barrier: 102 ± 2 kJ/mol

Reactant: S=C1OC2CC=C12
Product: O=CCC=C=C=S
Reaction energy: -136 ± 2 kJ/mol
Barrier: 132 ± 9 kJ/mol

Reactant: S=C1OC2CC=C12
Product: SC1=C2C=CC2O1
Reaction energy: +65 ± 2 kJ/mol
Barrier: 242 ± 2 kJ/mol